Calculated relative energies of isomers, kJ/mol (electronic energies, gas phase; best shapes found; machine-learned potential, ±3 kJ/mol)

isomer,energy
CN1C(=O)CCC1(Cl)Br,0
CN1CC(=O)CC1(Cl)Br,82
CN1C(Cl)=C[C@H](O)[C@H]1Br,128
CN1C=C(O)CC1(Cl)Br,141
CN1[C@@H](C=O)C[C@]1(Cl)Br,180
CN1[C@H]2O[C@H]2C[C@]1(Cl)Br,192

isomer,energy
C=C1CCC=C1NC,0
C=CC(NC)=C1CC1,155
C=C[C-]([NH+]=C)C1CC1,209
C/C=C(\NC)C1=CC1,214
C=CC1=C(CC)N1C,271

isomer,energy
CN/C(CN)=N/C(C)=S,0
C/N=C(\CN)NC(C)=S,15
C/N=C(CN)/N=C(\C)S,65

isomer,energy
O=CCC(Br)=C=S,0
O=CCSC#CBr,79
S=C=C(Br)C1CO1,89
C=COC(Br)=C=S,95
BrC#CSC1CO1,176

isomer,energy
CO[C@H](C)[C@@]1(C)CCCB1C,0
C=C[C@@](C)(B(C)C)[C@@H](C)OC,70
C=CC[C@@](C)(BC)[C@@H](C)OC,122

isomer,energy
C=CC(C(=C)F)=C(C)C,0
C=C1CC=C1C(C)(C)F,17
C#C/C(=C\C)C(C)(C)F,28
C=C=C(C=C)C(C)(C)F,42
C=CC1(C=C)CC1(C)F,51